Calculated barriers (gas phase, electronic energies; closed-shell steps only; from a machine-learned potential, ±0.6 kcal/mol)

reactant: CC(C)CC(C)CN
product: C=C(C)CC(C)C.N
barrier: 75.2 kcal/mol

reactant: CC(C)CC(C)CN
product: C/C=C/C(C)C.[CH2-][NH3+]
barrier: 89.0 kcal/mol

reactant: CC(C)CC(C)CN
product: C=N.CCCC(C)C
barrier: 104.0 kcal/mol

reactant: CC(C)CC(C)CN
product: CC(C)CC(C)C=N.[H][H]
barrier: 108.0 kcal/mol